[R]C=C=C with hydrogen sulfide (addition): computed barriers for 14 substituents R (gas phase, electronic energies; relative to separate molecules; closed-shell steps only; lowest routes found; machine-learned potential, ±0.5 kcal/mol)

R = dimethylphosphino: C=C=CP(C)C.S → C=C(S)CP(C)C

barrier, reaction energy (kcal/mol)
trimethylsilyl: 46, -30
dimethylphosphino: 47, -33
tert-butyl: 49, -32
fluoromethyl: 49, -34
difluoromethyl: 51, -34
mercapto: 51, -35
isopropyl: 51, -34
4-fluorophenyl: 52, -31
4-pyridyl: 52, -31
dimethylamino: 53, -34
bromo: 53, -37
carbamoyl: 53, -32
2-thienyl: 54, -32
acetamido: 58, -35